Lowest calculated barriers found (gas phase, electronic energies; relative to separate molecules; closed-shell steps only; ±0.8 kcal/mol)

From C/N=C1/CC=N1.N=C1C=CC1Br

| product | barrier (kcal/mol) | reaction energy (kcal/mol) |
|---|---|---|
| C/N=C1/C=CN1[C@@]1(N)C=C[C@@H]1Br | 33.6 | -8.5 |
| C=N[C@@]1([C@@H]2CC(=N)[C@H]2Br)CC=N1 | 34.0 | -26.8 |
| C=N[C@@]1([C@@H]2CC(=N)[C@@H]2Br)CC=N1 | 39.0 | -23.6 |
| CN[C@@]1([C@@H]2C=C(Br)C2=N)CC=N1 | 39.8 | -19.1 |
| CNC1=N[C@@H](/N=C2/C=C[C@H]2Br)C1 | 46.5 | -28.0 |

From CC1NCO1.O=C1C/C1=C/O

| product | barrier (kcal/mol) | reaction energy (kcal/mol) |
|---|---|---|
| OC1=C([C@@H](O)C[C@H]2NCO2)C1 | 64.2 | -5.9 |